Addition: 10 computed examples (electronic energies, gas phase; relative to separate molecules; closed-shell steps only; from a machine-learned potential)

(barrier, reaction energy; kcal/mol)
C1=CCN=CC1.S=NC1C=C1S | SC1=CC1NSN1C=CC=CC1 | 17 ± 2 | -31 ± 2
CC(F)(F)C#N.O=NSC1CN1 | CC(F)(F)C(=N)N1CC1SN=O | 49 ± 1 | -18 ± 1
BrC1=NCC1.BrCC1CPO1 | BrC[C@H]1CP(N2CC[C@H]2Br)O1 | 26 ± 1 | -38 ± 1
C1=N[C@H]2C[C@@H]1N2.NCC(=S)N=O | NC/C(=N\O)SN1[C@@H]2C=N[C@H]1C2 | 29 ± 2 | -29 ± 2
CC1=C(CO)N1.CP1=NC=[NH+]C=1[O-] | C=C1N[C@]1(CO)[C@H]1NC([O-])=P(C)=[NH+]1 | 24 ± 1 | -41 ± 1
C=C(C)PCBr.O=C=CC1NN1 | C/C(CC(C=O)C1NN1)=P/CBr | 39 ± 2 | -24 ± 1
C=C=C(Br)C#N.CCC(C)OCl | C=C(CCC(C)OCl)C(Br)=C=N | 77 ± 1 | -17 ± 1
C=C(O)C(O)Br.SC1=CCO1 | C[C@@](O)([C@H]1COC1=S)[C@H](O)Br | 17 ± 1 | -50 ± 1
C1=CO[SiH2]C1.CN(C)CO | CN(C)COC1CC[SiH2]O1 | 48 ± 1 | -22 ± 1
C=C/C=C\[SiH3].N=CSC1=CN1 | N=C(C/C=C\C[SiH3])SC1=CN1 | 41 ± 2 | -28 ± 1